Lowest calculated barriers found (electronic energies, gas phase; products apart; closed-shell steps only; from a machine-learned potential)

# C=CNC(C)(C)C(=O)OC
* C=C(C)C(=O)OC.CC=N, barrier 52.5 ± 0.7 kcal/mol   energy change 14.4 ± 0.7 kcal/mol
* COC1(O)CC=NC1(C)C, barrier 59.8 ± 0.7 kcal/mol   energy change 1.7 ± 0.7 kcal/mol
* COC(OCC=N)=C(C)C, barrier 60.0 ± 0.7 kcal/mol   energy change 32.2 ± 0.7 kcal/mol  ([3,3] sigmatropic shift)
* C=CN1C(C)(C)C1(O)OC, barrier 62.1 ± 0.7 kcal/mol   energy change 35.1 ± 0.7 kcal/mol
* C/C=N/C(C)(C)C(=O)OC, barrier 63.7 ± 0.7 kcal/mol   energy change -4.3 ± 0.7 kcal/mol  ([1,3] hydrogen shift)
* [CH-]=C[NH2+]C(C)(C)C(=O)OC, barrier 71.2 ± 0.7 kcal/mol   energy change 64.4 ± 0.7 kcal/mol  ([1,3] hydrogen shift)

---

# CC(C)COC1(C)CC1
* C=CC(C)OCC(C)C, barrier 68.1 ± 0.4 kcal/mol   energy change -5.7 ± 0.4 kcal/mol
* C=C1CC1.CC(C)CO, barrier 77.6 ± 0.4 kcal/mol   energy change 29.8 ± 0.4 kcal/mol
* CC(C)CO.CC1=CC1, barrier 81.5 ± 0.4 kcal/mol   energy change 41.2 ± 0.4 kcal/mol
* CC(C)C=O.CC1CC1, barrier 97.8 ± 2.0 kcal/mol   energy change 6.2 ± 0.4 kcal/mol
* CC(C)CCC1(C)CO1, barrier 108.3 ± 0.4 kcal/mol   energy change -4.9 ± 0.4 kcal/mol

---

# C=C=NC(=O)N(C)CC
* C/C=N/C.C=CN=C=O, barrier 39.4 ± 0.6 kcal/mol   energy change 8.7 ± 0.6 kcal/mol
* C=CN=C=O.C=NCC, barrier 43.3 ± 0.6 kcal/mol   energy change 12.7 ± 0.6 kcal/mol
* C=C.C=C=N/C(O)=N/C, barrier 70.7 ± 0.6 kcal/mol   energy change 41.0 ± 0.6 kcal/mol  (loss of ethylene)
* C=C(C)N=C=O.C=NC, barrier 72.0 ± 0.6 kcal/mol   energy change 9.6 ± 0.6 kcal/mol
* CCCC#N.CN=C=O, barrier 90.4 ± 0.7 kcal/mol   energy change -14.8 ± 0.6 kcal/mol
* CCC#N.CCN=C=O, barrier 96.3 ± 2.1 kcal/mol   energy change -16.5 ± 0.6 kcal/mol

---

# C/C=N\CCCCO
* CC1NCCCCO1, barrier 46.3 ± 0.6 kcal/mol   energy change -6.5 ± 0.6 kcal/mol
* C=CCCO.CC=N, barrier 71.1 ± 0.6 kcal/mol   energy change 19.3 ± 0.6 kcal/mol
* C=CCC/N=C\C.O, barrier 74.9 ± 0.6 kcal/mol   energy change 14.6 ± 0.6 kcal/mol  (loss of water)
* C=CN=C.CCCO, barrier 85.2 ± 2.1 kcal/mol   energy change 25.9 ± 0.6 kcal/mol
* C/C=N\CCC.C=O, barrier 95.6 ± 0.6 kcal/mol   energy change 21.3 ± 0.6 kcal/mol  (loss of formaldehyde)
* C[C@@H]1NCC[C@H]1CO, barrier 96.0 ± 0.6 kcal/mol   energy change -9.6 ± 0.6 kcal/mol
* C/C=N/C(C)CCO, barrier 111.9 ± 0.7 kcal/mol   energy change -5.4 ± 0.6 kcal/mol

---

# C[C@@]1(N)CO[C@@H]1O
* CC(N)(C=O)CO, barrier 40.7 ± 0.5 kcal/mol   energy change -10.9 ± 0.5 kcal/mol

---

# CC(OC#N)C1CC1
* C=CC1CC1.N=C=O, barrier 31.9 ± 0.6 kcal/mol   energy change -3.3 ± 0.6 kcal/mol  (loss of isocyanic acid)
* CC(N=C=O)C1CC1, barrier 39.2 ± 0.6 kcal/mol   energy change -23.2 ± 0.6 kcal/mol  ([1,3] shift of a group)
* CC=C1CC1.N=C=O, barrier 41.4 ± 0.6 kcal/mol   energy change 6.0 ± 0.6 kcal/mol  (loss of isocyanic acid)
* C/C=C/CCN=C=O, barrier 45.3 ± 0.6 kcal/mol   energy change -29.3 ± 0.6 kcal/mol
* C[C@@H]1OC(=N)[C@H]2C[C@@H]12, barrier 84.0 ± 0.6 kcal/mol   energy change -20.4 ± 0.6 kcal/mol